Computed reactions and their energies (gas phase, no zero-point energy; reactants and products apart; machine-learned potential, ±0.02 eV)

# CCC1=C[SiH2]1.NC(=S)CBr
  CCC1=C[Si@@H]1S[C@H](N)CBr   ΔE -1.21 eV
  C/C=C1/[SiH2][C@@H]1S[C@H](N)CBr   ΔE 0.02 eV
  CCC(=[SiH-])/C=[S+]/C(N)CBr   ΔE 0.05 eV
  CCC1(NC(=S)CBr)C[SiH2]1   ΔE -0.93 eV

---

# ClC1(Br)CCCO1
  Br.ClC1=CCCO1   ΔE 0.88 eV
  BrC1=CCCO1.Cl   ΔE 0.85 eV
  O=C(Cl)CCCBr   ΔE -0.57 eV
  OCC/C=C(\Cl)Br   ΔE 0.65 eV

---

# C=C(SC)/C(C)=C\F
  CSC1=C(C)C(F)C1   ΔE 0.02 eV
  CS/C(C)=C1/CC1F   ΔE 0.72 eV
  C=C(CF)C(=C)SC   ΔE 0.05 eV
  C=C=C(C)C(F)SC   ΔE 0.51 eV